Reactions found by calculation (gas phase, electronic energies; relative to separate molecules; closed-shell steps only; machine-learned potential)

reactant: Cn1c([CH3:3])[cH:4]sc1=O.PCC1O[N:2]=[CH:1]1
product: CN1C(=O)S[C@@H:4]([N:2]2O[C@H](CP)[CH2:1]2)C1=[CH2:3]
bonds: broken C3–H5; formed C1–H5, N2–C4
barrier: 43.0 ± 1.0 kcal/mol
reaction energy: -7.6 ± 1.0 kcal/mol

reactant: C1=NOC1C[PH2:1].Cn1c(=O)s[cH:3][c:2]1C
product: CN1C(=O)S[CH2:3][C@@:2]1(C)[PH:1]C[C@@H]1C=NO1
bonds: broken P1–H4; formed P1–C2, H4–C3
barrier: 44.5 ± 2.2 kcal/mol
reaction energy: -12.3 ± 1.0 kcal/mol

reactant: C1=NOC1C[PH2:1].Cc1cs[c:2](=[O:3])n1C
product: CC1=CS[C@H:2]([O:3][PH:1]C[C@@H]2C=NO2)N1C
bonds: broken P1–H4; formed P1–O3, H4–C2
barrier: 65.2 ± 1.0 kcal/mol
reaction energy: 4.1 ± 1.0 kcal/mol